Calculated reactions, lowest barriers found (gas phase, electronic energies; relative to separate molecules; products apart, ions in contact; closed-shell steps only)

Reactions of CS[C@@H](O)[C@@]1(F)[C@H]2ON21
1. CSC(O)/C(F)=N/C=O; ΔE = -82.8 ± 0.6 kcal/mol, activation energy 18.3 ± 2.1 kcal/mol
Reactions of C=NC(N)/C(C)=N/OC
1. C=NC=[NH2+].CC#N.C[O-]; ΔE = 41.9 ± 2.1 kcal/mol, activation energy 60.5 ± 2.1 kcal/mol
2. C.C=NC(N)C(=C)N=O; ΔE = 26.8 ± 0.6 kcal/mol, activation energy 78.2 ± 0.6 kcal/mol
Reactions of N#CSCS.OCCC1CN1
1. N=C(SCS)N1CC1CCO; ΔE = -14.1 ± 0.8 kcal/mol, activation energy 43.2 ± 0.8 kcal/mol
2. O[C@@H](C[C@H]1CN1)N[C]SCS; ΔE = 12.0 ± 0.8 kcal/mol, activation energy 76.2 ± 2.1 kcal/mol
Reactions of B[Si]1(C)CC1=C.Clc1ccco1
1. B[Si@@]1(C)C[C@@]12C[C@]1(Cl)C=C[C@H]2O1; ΔE = -23.6 ± 0.8 kcal/mol, activation energy 18.0 ± 0.9 kcal/mol
2. C=C1C[Si]1(C)[BH-](Cl)C1=[O+]CC=C1; ΔE = -51.9 ± 0.8 kcal/mol, activation energy 22.9 ± 0.8 kcal/mol
Reactions of CNNC(=C=O)C(C)C
1. CNC(=O)C(=N)C(C)C; ΔE = -58.5 ± 0.6 kcal/mol, activation energy 32.1 ± 0.7 kcal/mol
2. C/N=[NH+]/C(=C/[O-])C(C)C; ΔE = -0.9 ± 0.6 kcal/mol, activation energy 34.8 ± 0.7 kcal/mol
3. C=N.CC(C)C(=N)C=O; ΔE = -15.1 ± 0.6 kcal/mol, activation energy 38.5 ± 0.7 kcal/mol
4. CC(C)C1NN(C)C1=O; ΔE = -24.1 ± 0.6 kcal/mol, activation energy 61.5 ± 0.6 kcal/mol
5. CC(C)C1NNCC1=O; ΔE = -26.8 ± 0.6 kcal/mol, activation energy 73.1 ± 0.7 kcal/mol
Reactions of CNCCC(C=O)OC
1. CO[C@@H]1CCN(C)[C@H]1O; ΔE = -9.2 ± 0.6 kcal/mol, activation energy 24.7 ± 0.6 kcal/mol
2. C=O.CNCC/C=C/O; ΔE = 19.4 ± 0.6 kcal/mol, activation energy 61.3 ± 0.6 kcal/mol
Reactions of CNCC(=C=N)NC
1. C=C(C#N)NC.CN; ΔE = -10.9 ± 0.6 kcal/mol, activation energy 35.7 ± 0.6 kcal/mol
2. C/N=C(/[C]N)CNC; ΔE = 18.7 ± 0.6 kcal/mol, activation energy 44.8 ± 0.6 kcal/mol
3. C/N=C(/C=N)CNC; ΔE = -15.0 ± 0.6 kcal/mol, activation energy 46.6 ± 0.6 kcal/mol
4. CNC1=C(N)N(C)C1; ΔE = 0.5 ± 0.6 kcal/mol, activation energy 65.8 ± 0.6 kcal/mol
5. CNCC1(NC)C=N1; ΔE = 12.5 ± 0.6 kcal/mol, activation energy 67.0 ± 0.6 kcal/mol
6. CN=C=C=N.CNC; ΔE = 39.1 ± 0.6 kcal/mol, activation energy 116.7 ± 0.6 kcal/mol
Reactions of C[C@@]1(C(=O)S)CCC=C[C@@H]1Cl
1. C[C@@]1(C(O)=S)CCC=C[C@@H]1Cl; ΔE = 2.8 ± 0.8 kcal/mol, activation energy 32.5 ± 0.8 kcal/mol
2. CC1(C(=O)S)C=CC=CC1.Cl; ΔE = 14.8 ± 0.8 kcal/mol, activation energy 45.4 ± 0.8 kcal/mol
3. C[C@@]12CC=C[C@@H]([C@@H]1Cl)[C@@]2(O)S; ΔE = 24.1 ± 0.8 kcal/mol, activation energy 60.9 ± 0.8 kcal/mol
4. C=C/C=C\C(Cl)/C(C)=C(\O)S; ΔE = 35.4 ± 0.8 kcal/mol, activation energy 63.7 ± 0.8 kcal/mol
5. C[C@]12CC=C[C@H](O[C@H]1S)[C@@H]2Cl; ΔE = 12.7 ± 0.8 kcal/mol, activation energy 70.8 ± 0.8 kcal/mol
6. C[C@H]1CCC=C[C@@H]1Cl.O=C=S; ΔE = -7.5 ± 0.8 kcal/mol, activation energy 74.1 ± 0.8 kcal/mol